Computed reactions, easiest found (gas phase, no zero-point energy; machine-learned potential)

Reactions of S=C=C=C1C=CCS1
* [S-]C#CC1=CCC=[S+]1, activation energy 2.29 ± 0.02 eV   ΔE 1.86 ± 0.09 eV
* S=C=C=C=C/C=C\S, activation energy 2.77 ± 0.02 eV   ΔE 1.34 ± 0.02 eV
* [C]1S[C@@H]2CSC3=C1[C@@H]32, activation energy 3.41 ± 0.03 eV   ΔE 3.21 ± 0.02 eV
* S=C=Cc1cccs1, activation energy 3.79 ± 0.03 eV   ΔE -0.79 ± 0.02 eV

* * *

Reactions of C=NOCC(=C)CC
* C=C(CC)CCN=O, activation energy 1.65 ± 0.02 eV   ΔE 0.20 ± 0.02 eV